Calculated reaction energies (gas phase, no zero-point energy; products apart; closed-shell steps only; from a machine-learned potential, ±0.6 kcal/mol)

Start: CC/C=C/C(O)CC
→ C=C.CCC/C=C/O: ΔE +26.3 kcal/mol  (loss of ethylene)
→ CC.CC/C=C/C=O: ΔE +10.2 kcal/mol  (loss of ethane)


Start: CO/C=C/C(O)S
→ CO/C=C/C=S.O: ΔE +4.5 kcal/mol  (loss of water)


Start: CC#C/C=C/C(O)OC
→ CC#C/C=C/C=O.CO: ΔE +10.4 kcal/mol  (loss of methanol)
→ C=O.CC#CC/C=C/O: ΔE +18.0 kcal/mol  (loss of formaldehyde)
→ CC#CC=C=COC.O: ΔE +31.9 kcal/mol  (loss of water)
→ CO/C=C/C=C=C(C)O: ΔE +3.7 kcal/mol  ([1,5] shift of a group)
→ CC#C[C@@H]1CO[C@H](O)C1: ΔE -17.8 kcal/mol


Start: CC(O)/C=C\[N+](=O)[O-]
→ C[C@@H]1O[C@H]1/C=[N+](/[O-])O: ΔE +21.2 kcal/mol
→ C/C(O)=C\C=[N+](\[O-])O: ΔE +0.8 kcal/mol  ([1,5] hydrogen shift)
→ C/C(O)=C/C=[N+](/[O-])O: ΔE +0.9 kcal/mol  ([1,5] hydrogen shift)
→ C[C@@H](O)[C@H]1C=[N+]([O-])O1: ΔE +16.4 kcal/mol  (ring closure (ring of 4))
→ CC(O)/C=C\ON=O: ΔE -0.7 kcal/mol  ([1,2] shift of a group)
→ [O-]/[N+](O)=C/[C@@H]1C[C@@H]1O: ΔE +19.7 kcal/mol
→ CC(O)C=C=[N+]([O-])O: ΔE +36.8 kcal/mol  ([1,3] hydrogen shift)
→ CO/[N+]([O-])=C\C=C\O: ΔE +16.4 kcal/mol  ([1,5] shift of a group)


Start: CC(C)C(O)/C=C/Cl
→ C=CC.O/C=C\CCl: ΔE +21.9 kcal/mol  (loss of propene)
→ CC(C)=C/C=C/Cl.O: ΔE +6.4 kcal/mol  (loss of water)
→ CC(C)[C@@H]1O[C@@H]1CCl: ΔE +8.4 kcal/mol
→ C#CC(O)C(C)C.Cl: ΔE +30.4 kcal/mol  (loss of hydrogen chloride)
→ CC(C)C=C=CCl.O: ΔE +25.0 kcal/mol  (loss of water)
→ C=CCl.CC(C)C=O: ΔE +14.4 kcal/mol


Start: COCC(O)/C=C\Cl
→ COCC=C=CCl.O: ΔE +28.5 kcal/mol  (loss of water)
→ COC[C@@H]1O[C@H]1CCl: ΔE +12.2 kcal/mol
→ CO/C=C/C=C\Cl.O: ΔE +5.2 kcal/mol  (loss of water)
→ C=CCl.COCC=O: ΔE +19.1 kcal/mol